Isomers by computed energy, kJ/mol (electronic energies, gas phase; best shapes found)

NS/C=C1\OC(=O)CC1=O  0
NC(=O)CC(=O)C(=O)C=S  9 ± 3
NS/C=C1\OC(=O)C=C1O  12 ± 3
NS/C=C1\OC(O)=CC1=O  51 ± 3
NS/C=C(\O)C(=O)C=C=O  75 ± 3
NS/C=C\OC(=O)C=C=O  82 ± 3

CC[C@@]1(N=O)OCN[C@H]1Cl  0
CCC1(N[O-])OC[NH+]=C1Cl  106 ± 3
CC[C@@]1([N-]O)OC=[NH+][C@H]1Cl  177 ± 9

CC1(Cl)C(=O)SCC1=S  0
CC1(Cl)C(=O)CSC1=S  1 ± 3
C[C@@]1(Cl)C(=O)S[C@]12CS2  49 ± 3

O=C(/C=C\S)CCO  0
OCC/C(O)=C\C=S  36 ± 2
OC1(/C=C\S)CCO1  87 ± 2

CCC(C)(CC)C(=O)S  0
CCC(C)(CC)C(O)=S  12 ± 3
CCC(=O)C(C)(S)CC  22 ± 3

CCCCC(=P)CC(C)O  0
CC[C@H](C)C(=P)C[C@@H](C)O  1 ± 3
C[C@@H](O)C[C@@]1(P)CC[C@@H]1C  24 ± 3